Isomers by computed energy, kJ/mol (gas phase, electronic energies; best shapes found; from a machine-learned potential, ±3 kJ/mol)

C=NN(C)/C(C)=C1\SC1=O  0
C=NN(C)/C(C)=C(/[S-])C#[O+]  14
C=NN(C)C1(C)C(=O)C1=S  148